Computed barriers for different R in [R]CN=C=O with methaniminium (addition) (electronic energies, gas phase; relative to the pair in contact; lowest routes found; ±0.02 eV)

R = chloromethyl: C=[NH2+].O=C=NCCCl → [NH2+]=CC(=O)NCCCl

R,barrier / eV,reaction energy / eV
H,1.84,-0.68
methyl,1.93,-0.55
dihydroxyboryl,1.85,-0.77
chloromethyl,2.15,-0.42
aminomethyl,2.24,-0.26
chloro,2.20,-0.41
fluoro,2.06,-0.53